Calculated relative energies of isomers, kcal/mol (electronic energies, gas phase; best shapes found; ±0.6 kcal/mol)

CC#C/C=C/N(C)CON=O < CC#C/C=C/N(C)C[N+](=O)[O-] < CC#C[C@H]1ON2CN(C)[C@H]1O2
0.0, 0.8, 8.5

---

C=NC1CC(=C)N(C)C1 < C=NC1CCN(C)C1=C < C=NC1C=C(C)N(C)C1 < C=C1[C@H]2[C@@H](CN1C)N2C
0.0, 0.5, 1.0, 15.4